Easiest reactions found, calculated (gas phase, no zero-point energy; reactants and products apart; closed-shell steps only; from a machine-learned potential)

reaction, barrier, reaction energy (kcal/mol)
O=C=CC1=NCC1>>C=NC(=C)C=C=O,35.7 ± 0.5,-0.2 ± 0.5
O=C=CC1=NCC1>>C=C.N#CC=C=O,56.7 ± 2.1,+5.2 ± 0.5
O=C=CC1=NCC1>>O=C=C=C1CCN1,59.5 ± 0.5,+6.7 ± 0.5
O=C=CC1=NCC1>>O=C/C=C1\C2CN12,69.2 ± 0.5,+32.4 ± 0.5
O=C=CC1=NCC1>>O=C/C=C1/CC=N1,83.8 ± 0.5,+4.5 ± 0.5
O=C=CC1=NCC1>>O=C/C=C1\CC=N1,88.0 ± 0.6,+4.5 ± 0.5
C[C@@H](N)[C@@]1(N)CC=CON1>>C[C@@H](N)[C@]12CC[C@H](N1)ON2,75.1 ± 0.7,-6.3 ± 0.7
C[C@@H](N)[C@@]1(N)CC=CON1>>C/C=C\ONC(=N)C(C)N,100.0 ± 0.7,+9.3 ± 0.7
F[C@@]12C[C@@H]1SCP2>>C=C1PCSC1F,47.1 ± 0.5,-13.5 ± 0.5
F[C@@]12C[C@@H]1SCP2>>C1P=C2CC2S1.F,83.8 ± 0.5,+26.5 ± 0.5
F[C@@]12C[C@@H]1SCP2>>C=P[C@@]1(F)C[C@@H]1S,98.2 ± 0.5,+17.0 ± 0.5
C=C[C@@H]1CC/C1=N\[C@@H](C)Cl>>C=C.C=CC=C=NC(C)Cl,54.2 ± 0.7,+30.1 ± 0.7
C=C[C@@H]1CC/C1=N\[C@@H](C)Cl>>C=CC1(/C=N/C(C)Cl)CC1,61.7 ± 2.1,+1.3 ± 0.7
C=C[C@@H]1CC/C1=N\[C@@H](C)Cl>>C=C=NC(C)Cl.C=CC=C,62.3 ± 0.7,+26.2 ± 0.7
FC1(F)OCC1=S>>F[C@@]12CO[C@]1(F)S2,51.7 ± 0.5,+24.4 ± 0.5
FC1(F)OCC1=S>>FC1(F)OC12CS2,51.8 ± 2.1,+13.1 ± 0.5
FC1(F)OCC1=S>>FC1(F)[O+]=CC1[S-],55.7 ± 0.5,+52.3 ± 2.1
FC1(F)OCC1=S>>FSC1=C(F)OC1,68.2 ± 0.5,+25.9 ± 0.5
CC(C=O)C(=N)Br>>Br.CC(C#N)C=O,38.8 ± 0.5,+6.7 ± 0.5
CC(C=O)C(=N)Br>>Br.CC(=C=N)C=O,41.9 ± 0.5,+23.3 ± 0.5
CC(C=O)C(=N)Br>>C/C=C/O.N#CBr,48.1 ± 0.6,+29.7 ± 0.5
CC(C=O)C(=N)Br>>CC=C=N.O=CBr,49.0 ± 0.5,+31.4 ± 0.5
CC(C=O)C(=N)Br>>C[C@@H]1C(Br)=N[C@@H]1O,64.4 ± 0.6,+16.6 ± 0.5
CC(C=O)C(=N)Br>>C/C(=C\O)C(=N)Br,73.5 ± 0.5,+4.8 ± 0.5
CC(C=O)C(=N)Br>>C/C(C=O)=C(/N)Br,82.5 ± 0.5,-3.6 ± 0.5
CC(C=O)C(=N)Br>>CC(C=O)/C=N\Br,83.8 ± 0.5,+22.8 ± 0.5
C=COC=O>>CC=O.[C-]#[O+],45.1 ± 0.3,-4.2 ± 0.2
C=COC=O>>O=CCC=O,48.5 ± 0.2,-0.4 ± 0.2
C=COC=O>>C#C.O=CO,59.0 ± 0.2,+26.2 ± 0.2
C=COC=O>>C=C=O.C=O,73.2 ± 0.3,+25.5 ± 0.2
C=COC=O>>C=C.O=C=O,79.3 ± 0.2,-20.7 ± 0.2
COC1(C2=NOO2)CN1.SC=C1COC1>>CO[C@@]1(C(=O)N2OC3(COC3)[C@@H]2S)CN1,10.2 ± 1.1,-81.3 ± 1.1
CC1(CCl)OCCS/C1=N\N>>C=COC(C)(CCl)C(=S)NN,65.6 ± 0.8,+14.9 ± 0.8
CC1(CCl)OCCS/C1=N\N>>C=C(CCl)/C(=N/N)SCCO,69.2 ± 0.8,+9.8 ± 0.8
CC1(CCl)OCCS/C1=N\N>>CC(=C/Cl)/C(=N/N)SCCO,70.0 ± 0.8,+12.1 ± 0.8
CC1(CCl)OCCS/C1=N\N>>C/C(CCl)=C(\NN)SCC=O,70.9 ± 0.8,+14.8 ± 0.8
CN=C=NC1=C=CC=N1>>C/N=C1/N=C2N=CC=C21,4.1 ± 2.2,-27.1 ± 2.1
CN=C=NC1=C=CC=N1>>C1=CC=[NH+]C=1[N-]C1=NC1,50.0 ± 2.1,+17.5 ± 2.2
CN=C=NC1=C=CC=N1>>CN=C=NC1=C=C[C]N1,63.5 ± 2.1,+19.0 ± 2.1
CC1OCC2=C1OO2.OCC=C(O)O>>C[C@@H]1OC[C@@H]2OO[C@]12[C@@H](CO)C(=O)O,4.9 ± 0.6,-83.1 ± 0.6
CCC(N)(Cl)CCCl>>CCC(=N)CCCl.Cl,25.0 ± 0.6,+16.5 ± 0.6
CCC(N)(Cl)CCCl>>C=CC(N)(Cl)CC.Cl,63.7 ± 0.6,+19.6 ± 0.6
CCC(N)(Cl)CCCl>>CCC(N)(CCl)CCl,64.7 ± 0.6,+4.7 ± 0.6
CCC(N)(Cl)CCCl>>CC/C(N)=C\CCl.Cl,71.4 ± 0.6,+19.6 ± 0.6
CCC(N)(Cl)CCCl>>CC/C(N)=C/CCl.Cl,75.9 ± 0.6,+17.6 ± 0.6